Loss of ammonia, calculated barrier and reaction energy (gas phase, no zero-point energy; products apart; closed-shell steps only; machine-learned potential)

barrier, reaction energy in kcal/mol
C[C@@]1(N)CC[C@H]2C[C@]21Br>>CC1=CC[C@H]2C[C@@]12Br.N  71.0 ± 0.6  16.1 ± 0.6
NN[C@@H](N)[C@H](F)C=O>>N.N/N=C/C(F)C=O  59.9 ± 0.6  9.6 ± 0.6
CC(F)C(=C=O)CCN>>C=CC(=C=O)C(C)F.N  65.6 ± 0.6  11.6 ± 0.6
CC[C@@H](N)CC[C@@H]([SiH3])Cl>>CC/C=C/CC([SiH3])Cl.N  74.0 ± 0.7  15.0 ± 0.6
C=C1C[C@@]1(Cl)[C@@H](N)/N=N\C>>C=N/N=C/C1(Cl)CC1=C.N  39.2 ± 0.7  2.4 ± 0.7
C/C=C(/C)PN>>C=CC(C)=P.N  54.5 ± 0.4  23.0 ± 0.4
C=C(S)[C@@H](N)CN[C@@H](C)N>>C=C(S)C(N)C/N=C\C.N  58.2 ± 0.7  13.0 ± 0.7
CC(N)C=N>>C=CC=N.N  74.5 ± 0.4  14.5 ± 0.3
CC(=S)C(ON)C(=S)CF>>CC(=S)C(=O)C(=S)CF.N  46.4 ± 0.7  -32.5 ± 0.7
CC(N)(O)C#CBr>>CC(=O)C#CBr.N  40.8 ± 0.5  6.8 ± 0.5
CB(S)CC(N)O>>CB(S)/C=C/O.N  55.8 ± 0.5  12.2 ± 0.5
CN(N)C([SiH3])OC(N)=O>>C=NC([SiH3])OC(N)=O.N  70.0 ± 0.6  -6.0 ± 0.6